Isomers by computed energy, kJ/mol (electronic energies, gas phase; best shapes found; machine-learned potential, ±2 kJ/mol)

COC(=O)C(O)C(=O)CCN  0
COC(=O)/C(O)=C(\O)CCN  4
CO[C@@]1(O)O[C@@H]1C(=O)CCN  124

N=C(O)/C=N/CO  0
N=C([O-])/C=[NH+]\CO  63
O=C1NC1NCO  102
N=C([O-])/C=[NH+]/CO  106

OC(Cl)c1ccco1  0
C=C1CC(=O)C(Cl)O1  21
C#CCC(=O)C(O)Cl  116
C#C/C=C(/O)C(O)Cl  145

N[C@@]12C=NCN(N1)[C@@H](Br)N2  0
N=C1C=NCN(N)C(Br)N1  10
NC1=CN=CN(N)C(Br)N1  19